Reactions found by calculation (gas phase, no zero-point energy; products apart)

C[CH:1]1C(P)=C[CH2:4][CH2:3][O:2]1>>C/[CH:1]=C(\P)C=[CH2:4].[O:2]=[CH2:3]
broken C1-O2, C3-C4
barrier 52.6 ± 0.6 kcal/mol; ΔE 31.8 ± 0.6 kcal/mol

CC1OCC[CH:1]=[C:2]1[PH2:3]>>C[C@H]1OCC[C@@H:1]2[C@H:2]1[PH:3]2
broken P3-H4; formed C1-P3, C2-H4
barrier 55.1 ± 2.1 kcal/mol; ΔE 0.0 ± 0.6 kcal/mol

CC1OCC[CH:1]=C1[PH2:2]>>CC1OCC[CH2:1]C1=[PH:2]
broken P2-H3; formed C1-H3
barrier 60.8 ± 0.6 kcal/mol; ΔE 0.4 ± 0.6 kcal/mol

CC1C(P)=C[CH2:3][CH2:2][O:1]1>>CC(/C(P)=C\[CH:3]=[CH2:2])[OH:1]
broken O1-C2, C3-H4; formed O1-H4
barrier 72.2 ± 0.6 kcal/mol; ΔE 11.2 ± 0.6 kcal/mol